Calculated reactions, lowest barriers found (electronic energies, gas phase; reactants and products apart; closed-shell steps only)

Start: CNC(C)(C)[C@@H]1C[C@H]1C

| product | barrier (kcal/mol) | reaction energy (kcal/mol) |
|---|---|---|
| CNC(C)CC=C(C)C | 74.3 ± 0.7 | -7.1 ± 0.6 |
| CNC(C)(C)C=C(C)C | 76.4 ± 2.1 | -6.5 ± 0.6 |
| C=CC(C)C(C)(C)NC | 79.9 ± 0.6 | -4.1 ± 0.6 |
| C.C=C(NC)[C@@H]1C[C@H]1C | 95.7 ± 0.6 | 13.9 ± 0.6 |
| C.C/N=C(\C)[C@@H]1C[C@H]1C | 101.6 ± 0.6 | 10.5 ± 0.6 |

* * *

Start: CC[C@@H](C)N(O)[Si@@H](C)CC

| product | barrier (kcal/mol) | reaction energy (kcal/mol) |
|---|---|---|
| CC[C@@H](C)N[Si@@](C)(O)CC | 41.5 ± 0.7 | -82.7 ± 0.7 |
| CC/C=N/C.CC[SiH](C)O | 50.5 ± 0.7 | -34.0 ± 0.7 |
| CC/C(C)=N/[SiH](C)CC.O | 56.5 ± 0.7 | -29.0 ± 0.7 |

* * *

Start: C=C/C=C/[S+](C)O[B-](F)(F)F

| product | barrier (kcal/mol) | reaction energy (kcal/mol) |
|---|---|---|
| C=CC(F)[CH-][S+](C)OB(F)F | 61.7 ± 0.8 | 40.0 ± 0.8 |

* * *

Start: C/C(N)=C(\N)O.C=CC1(Br)CO1

| product | barrier (kcal/mol) | reaction energy (kcal/mol) |
|---|---|---|
| C[C@@H]([C@@]1(Br)CO1)[C@@](C)(N)C(N)=O | 21.8 ± 0.8 | -42.7 ± 0.8 |
| C=C(N)[C@@](N)(O)CC[C@@]1(Br)CO1 | 29.8 ± 0.8 | -25.0 ± 0.8 |
| CC(=N)[C@@](N)(O)[C@@H](C)[C@@]1(Br)CO1 | 34.5 ± 0.8 | -28.5 ± 0.8 |
| CC(=N)[C@@](N)(O)CC[C@@]1(Br)CO1 | 34.6 ± 0.8 | -32.6 ± 0.8 |
| CC(=N)[C@@](N)(O)[C@@H](C)[C@]1(Br)CO1 | 39.6 ± 0.8 | -21.4 ± 0.8 |

* * *

Start: C=C(C)C1(F)CCC=N1

| product | barrier (kcal/mol) | reaction energy (kcal/mol) |
|---|---|---|
| CC1(C)N2C=CCC21F | 49.9 ± 0.6 | 16.4 ± 0.6 |
| C=C(C)C1=NC=CC1.F | 50.3 ± 0.6 | 7.9 ± 0.6 |
| C[C@@]12C[C@H]3CC[C@]1(F)N32 | 61.9 ± 0.6 | 19.1 ± 0.6 |
| C=C1C[C@@H]2CC[C@@]1(F)N2 | 64.2 ± 2.1 | -1.7 ± 0.6 |
| C#CC.FC1=NCCC1 | 73.1 ± 0.6 | 35.4 ± 0.6 |
| C=C=C.FC1=NCCC1 | 74.0 ± 0.6 | 36.8 ± 0.6 |
| CC(C)=C(F)CCC#N | 102.1 ± 2.1 | -4.2 ± 0.6 |

* * *

Start: C=C1CNC(C)=C1S

| product | barrier (kcal/mol) | reaction energy (kcal/mol) |
|---|---|---|
| C=C1CN[C@@]2(C)S[C@@H]12 | 41.3 ± 0.6 | 3.7 ± 0.6 |
| CC(=N)C(S)=C1CC1 | 65.1 ± 0.6 | 27.0 ± 0.6 |
| CC1=NCC(C)=C1S | 80.4 ± 0.6 | -8.4 ± 0.6 |
| C=C1NCC(C)=C1S | 90.9 ± 0.6 | -0.4 ± 0.6 |

* * *

Start: OC1(OC#CCl)CC1

| product | barrier (kcal/mol) | reaction energy (kcal/mol) |
|---|---|---|
| O=C1CC1.O=C=CCl | 30.8 ± 0.6 | -9.5 ± 0.6 |
| O=C=CCl.OC1=CC1 | 44.6 ± 0.6 | 12.8 ± 0.6 |
| C=C(O)CC(Cl)=C=O | 46.9 ± 0.6 | -49.6 ± 0.6 |
| O=C1CC1.OC#CCl | 49.0 ± 0.6 | 22.3 ± 0.6 |
| CCC(=O)OC#CCl | 66.4 ± 0.6 | -33.4 ± 0.6 |

* * *

Start: C#CC1=C(C)C1SN

| product | barrier (kcal/mol) | reaction energy (kcal/mol) |
|---|---|---|
| CC1=CC1=C=CSN | 52.8 ± 0.6 | 6.9 ± 0.6 |
| C=C=C1C(=C)C1SN | 55.4 ± 0.6 | -0.6 ± 0.6 |
| C#CC1=CC1=C.NS | 57.6 ± 0.6 | 34.9 ± 0.6 |

* * *

Start: CC1=COC(N)N=N1

| product | barrier (kcal/mol) | reaction energy (kcal/mol) |
|---|---|---|
| C/C(C=O)=N/N=C/N | 13.0 ± 0.6 | -10.6 ± 0.6 |
| C[C@@H]1[C@H]2OC(N)=NN12 | 42.5 ± 0.6 | 2.0 ± 0.6 |
| CC1=NN=C(N)OC1 | 44.4 ± 0.6 | -16.3 ± 0.6 |
| CC1=NN=COC1N | 56.8 ± 0.6 | -10.3 ± 0.6 |

* * *

Start: CCC[C@@H](N)[C@@H](C)C=O

| product | barrier (kcal/mol) | reaction energy (kcal/mol) |
|---|---|---|
| C/C=C\O.CCCC=N | 43.3 ± 0.6 | 27.3 ± 0.6 |
| CCC[C@H]1N[C@H](O)[C@@H]1C | 50.8 ± 0.7 | 10.4 ± 0.6 |
| CC=C=O.CCCCN | 69.4 ± 0.7 | 26.0 ± 0.6 |
| CCCC(N)/C(C)=C\O | 74.3 ± 0.6 | 4.3 ± 0.6 |

* * *

Start: C#COC(C)=S.C=C(OC)SC

| product | barrier (kcal/mol) | reaction energy (kcal/mol) |
|---|---|---|
| C#COC(=C)SC(C)(OC)SC | 29.1 ± 0.8 | -7.3 ± 0.9 |
| COC(C)(C#COC(C)=S)SC | 45.2 ± 0.8 | -24.9 ± 0.8 |

* * *

Start: CC/C=C1\SCC1C

| product | barrier (kcal/mol) | reaction energy (kcal/mol) |
|---|---|---|
| CCC=C=C(C)CS | 82.1 ± 0.7 | 15.8 ± 0.6 |
| CCC1=CC(C)CS1 | 93.9 ± 0.6 | -16.0 ± 0.6 |